Calculated reactions (gas phase, electronic energies; relative to separate molecules; closed-shell steps only)

Start: C=C1C(=O)C=C2SC12C#N

| product | barrier (eV) |
|---|---|
| N#CC1=[S+][C@]23C=C([O-])[C@]12C3 | 3.67 ± 0.03 |

Start: CC#CC1=NC(C)=CC1C

| product | barrier (eV) |
|---|---|
| CC#CC1N=C(C)C=C1C | 1.23 ± 0.03 |
| CC#CC1=C(C)CC(C)=N1 | 1.28 ± 0.03 |
| CC#CC1(C)C=CC(C)=N1 | 1.84 ± 0.03 |
| C=C/C=C(/C)N=C=C=CC | 2.68 ± 0.03 |
| CC#C[C@]12C[C@H]1CC(C)=N2 | 3.23 ± 0.03 |
| CC#C[C@]12C[C@H]1C=C(C)N2 | 4.30 ± 0.03 |

Start: CC[C@H]1CC[C@@]1(P)C=O

| product | barrier (eV) |
|---|---|
| C/C=C/CC/C(P)=C/O | 2.30 ± 0.03 |
| CCCCCC(=P)C=O | 2.37 ± 0.09 |
| C=C(P)C=O.C=CCC | 2.39 ± 0.09 |
| C=O.CCC1CCC1=P | 2.87 ± 0.03 |

Start: CSC(C)=C=N.NCC(F)C=O

| product | barrier (eV) |
|---|---|
| CS[C@](C)(C#N)[C@@H](O)[C@H](F)CN | 0.46 ± 0.04 |
| CSC(C)(C=N)O/C=C(/F)CN | 1.91 ± 0.04 |